Computed reactions, easiest found (gas phase, no zero-point energy; products apart; closed-shell steps only; from a machine-learned potential)

Start: CS(=O)C1=CC1CC(=O)O
- CS(=O)#C/C=C/CC(=O)O: barrier 27.0 ± 0.7 kcal/mol   reaction energy 12.1 ± 0.7 kcal/mol
- C[S+]1OC2(O)CC3[C-]1C3O2: barrier 30.9 ± 0.7 kcal/mol   reaction energy 14.2 ± 0.7 kcal/mol
- CS(=O)#C/C=C\CC(=O)O: barrier 36.1 ± 0.8 kcal/mol   reaction energy 13.4 ± 0.7 kcal/mol
- CSOC=C=CCC(=O)O: barrier 45.4 ± 0.7 kcal/mol   reaction energy -14.9 ± 0.7 kcal/mol
- CS(=O)C1=CC1C=C(O)O: barrier 51.9 ± 0.7 kcal/mol   reaction energy 20.6 ± 0.7 kcal/mol
- C[S+]1OC(=O)CC2[C-]1C2O: barrier 52.0 ± 0.7 kcal/mol   reaction energy 10.6 ± 0.7 kcal/mol
- C[S+](O)C1=C[C-]1CC(=O)O: barrier 59.3 ± 0.7 kcal/mol   reaction energy 31.7 ± 0.7 kcal/mol

---

Start: CCC1(C)O[C]N=CO1
- CCC(C)=O.[C-]#[N+]C=O: barrier 15.9 ± 0.6 kcal/mol   reaction energy -18.1 ± 0.6 kcal/mol
- C#N.CCC(C)=O.[C-]#[O+]: barrier 25.0 ± 0.6 kcal/mol   reaction energy -37.1 ± 0.7 kcal/mol

---

Start: CS(=O)(=O)CSCCO
- CS(=O)(O)=CSCCO: barrier 61.6 ± 0.6 kcal/mol   reaction energy 36.9 ± 0.6 kcal/mol
- C=S(=O)(O)CSCCO: barrier 64.7 ± 0.6 kcal/mol   reaction energy 45.4 ± 0.6 kcal/mol
- C=CSCS(C)(=O)=O.O: barrier 72.9 ± 0.6 kcal/mol   reaction energy 12.8 ± 0.6 kcal/mol
- CS(=O)(=O)COCCS: barrier 89.7 ± 0.6 kcal/mol   reaction energy 10.3 ± 0.6 kcal/mol

---

Start: CC(=O)CSCP(C)C
- C=C(C)O.CP(C)C=S: barrier 44.8 ± 0.6 kcal/mol   reaction energy 31.2 ± 0.6 kcal/mol
- C/C(O)=C\SCP(C)C: barrier 66.4 ± 0.6 kcal/mol   reaction energy 10.2 ± 0.6 kcal/mol
- CCP(C)SCC(C)=O: barrier 77.2 ± 0.7 kcal/mol   reaction energy -8.7 ± 0.6 kcal/mol
- C=C=O.CSCP(C)C: barrier 90.5 ± 0.6 kcal/mol   reaction energy 29.1 ± 0.6 kcal/mol

---

Start: COC(Cl)=C=CC=O
- C#CC(Cl)OC.[C-]#[O+]: barrier 45.6 ± 0.6 kcal/mol   reaction energy 4.2 ± 0.6 kcal/mol
- C=O.O=CCC#CCl: barrier 60.6 ± 0.6 kcal/mol   reaction energy 19.5 ± 0.6 kcal/mol
- COC#CC=C=O.Cl: barrier 64.0 ± 0.6 kcal/mol   reaction energy 24.9 ± 0.6 kcal/mol
- C=C=C(Cl)OC.[C-]#[O+]: barrier 71.9 ± 0.6 kcal/mol   reaction energy 3.1 ± 0.6 kcal/mol

---

Start: ClCOC1CC1
- C/C=C/OCCl: barrier 70.8 ± 2.1 kcal/mol   reaction energy -8.5 ± 0.4 kcal/mol
- C=C(C)OCCl: barrier 71.0 ± 0.5 kcal/mol   reaction energy -10.8 ± 0.4 kcal/mol
- C=CCOCCl: barrier 71.1 ± 2.0 kcal/mol   reaction energy -6.2 ± 0.4 kcal/mol
- C1O[C@H]2C[C@@H]12.Cl: barrier 79.7 ± 0.4 kcal/mol   reaction energy 26.9 ± 0.4 kcal/mol
- C=O.ClC1CC1: barrier 82.2 ± 0.4 kcal/mol   reaction energy 13.8 ± 0.4 kcal/mol
- C1CC12CO2.Cl: barrier 86.6 ± 2.0 kcal/mol   reaction energy 30.6 ± 0.4 kcal/mol
- C=[O+][CH-]CCCl: barrier 87.9 ± 2.1 kcal/mol   reaction energy 43.6 ± 0.4 kcal/mol
- C1=CC1.OCCl: barrier 88.7 ± 0.4 kcal/mol   reaction energy 42.5 ± 0.4 kcal/mol
- ClOCC1CC1: barrier 99.1 ± 0.5 kcal/mol   reaction energy 32.9 ± 0.4 kcal/mol

---

Start: CNC1=C(C)C(C)SC1
- C=C(NC)C(C)C(C)=S: barrier 69.1 ± 0.6 kcal/mol   reaction energy 12.8 ± 0.6 kcal/mol
- CN[C@H]1[C@H]2S[C@@H](C)[C@@]12C: barrier 79.8 ± 0.7 kcal/mol   reaction energy 30.4 ± 0.6 kcal/mol
- CN=C=C(C)C(C)SC: barrier 107.5 ± 0.7 kcal/mol   reaction energy 23.8 ± 0.6 kcal/mol

---

Start: CC1=C2CSNN2/C1=C(/N)Cl
- CC1=C(C[S+]=N)[N-]/C1=C(/N)Cl: barrier 23.7 ± 2.2 kcal/mol   reaction energy 15.2 ± 2.2 kcal/mol
- CC1=C2CSNN2C1C(=N)Cl: barrier 61.3 ± 0.8 kcal/mol   reaction energy -12.3 ± 0.8 kcal/mol
- C[C-]1C2=CSN[NH+]2/C1=C(/N)Cl: barrier 78.5 ± 0.8 kcal/mol   reaction energy 32.8 ± 0.8 kcal/mol